Computed reactant, transition state and product (electronic energies, gas phase; ±2 kJ/mol)

C=C(F)CC#CC → C=C=C1CC1(C)F

Reactant (Å):
C -1.98 2.04 -0.47
C -1.36 0.92 -0.83
F -0.77 0.84 -2.04
C -1.24 -0.34 -0.05
C 0.15 -0.71 0.23
C 1.29 -1.01 0.45
C 2.68 -1.38 0.73
H -2.01 2.89 -1.13
H -2.44 2.10 0.50
H -1.72 -1.15 -0.62
H -1.80 -0.23 0.88
H 3.04 -2.10 0.00
H 3.32 -0.50 0.69
H 2.76 -1.82 1.73

Transition state (Å), 236 kJ/mol above it:
C -0.19 1.31 -0.02
C -0.93 0.35 -0.73
F -0.66 0.29 -2.05
C -1.61 -0.86 -0.23
C -0.35 -1.55 0.16
C 0.82 -1.27 0.44
C 1.90 -0.45 0.64
H 0.07 2.19 -0.59
H -0.56 1.51 0.98
H -2.18 -1.36 -1.01
H -2.24 -0.67 0.64
H 2.73 -0.47 -0.06
H 0.95 0.73 0.22
H 2.17 -0.18 1.65

Product (Å), at 77 kJ/mol:
C -0.60 1.90 -0.07
C -0.53 0.54 -0.70
F -0.30 0.62 -2.05
C -1.42 -0.59 -0.27
C 0.04 -0.62 -0.01
C 1.08 -1.23 0.43
C 2.15 -1.86 0.86
H -1.39 2.48 -0.53
H -0.80 1.80 0.99
H -1.79 -1.25 -1.04
H -2.10 -0.42 0.57
H 2.70 -2.53 0.22
H 0.35 2.41 -0.20
H 2.51 -1.71 1.87

Bond lengths, start to saddle to product (Å; atoms in order): C7–H13 1.09, 1.57, 4.75; C1–H13 5.99, 1.30, 1.09; C2–C5 2.46, 2.18, 1.47